Addition: 4 computed examples (gas phase, electronic energies; relative to separate molecules; closed-shell steps only; ±0.9 kcal/mol)

(barrier; kcal/mol)
NCN1CC1Cl.O=C1C/C1=C\O>>N[C@H]([C@H](O)C1=C(O)C1)N1C[C@H]1Cl  58.3
C=C(F)C1=NC1.CC(N)(N)CO>>C[C@](N)(CO)NC[C@@H](F)C1=NC1  40.8
Cc1n[nH][nH]n(N=S)o1.FC(=S)C1CC1>>Cc1n[nH][nH]n(N(S)SC(F)=C2CC2)o1  42.9
C=CSSC=C.CC(Br)OC=N>>C=CSS[C@H](C)[C@](C)(Br)OC=N  86.5